Lowest calculated barriers found (gas phase, electronic energies; products apart; from a machine-learned potential, ±2 kJ/mol)

From C#CCC(Br)P(C)C
- Br.C#C/C=C/P(C)C: energy change +75 kJ/mol; barrier 225 kJ/mol
- C#CCC(C)P(C)Br: energy change -70 kJ/mol; barrier 241 kJ/mol